Isomers, calculated energies in eV (gas phase, electronic energies; best shapes found; machine-learned potential, ±0.03 eV)

C[N+](C)(/C=C/B(O)O)[C-](Cl)Cl  0.00
C[N+]1(C)[C-](Cl)[C@H]1[C@H](Cl)B(O)O  0.22
C[N+](C)(CC1OB1O)[C-](Cl)Cl  1.35

---

CN(NC=S)C(O)S  0.00
CN(C(O)S)N1CS1  1.17
C[NH+](C(O)[S-])N1CS1  1.75

---

CC[C@H](C)[C@@]12OCC[C@@H]1S2  0.00
CC[C@H](C)[C@]12OCC[C@H]1S2  0.00
CCO[C@]12S[C@H]1CC[C@H]2C  0.06
CCO[C@]12S[C@H]1CC[C@@H]2C  0.09
CCOC(=C=S)C(C)CC  1.19

---

C/C=C/C(C)=C(Cl)Cl  0.00
C=C/C=C(\C)C(Cl)Cl  0.12
CC1=CC(C)C1(Cl)Cl  0.21

---

CCC/C(F)=C(\C)C=O  0.00
CC1=COCCCC1F  0.20
CC(C=O)C1(F)CCC1  0.31
CC[C@H]1[C@@H](F)[C@@]1(C)C=O  0.60

---

C=C(C)C(=S)C(C)CO  0.00
C=C(C)C(=S)CCCO  0.02
C=C(C)[C@]1(S)C[C@@H]1CO  0.51